Calculated relative energies of isomers, kcal/mol (gas phase, electronic energies; best shapes found; ±0.6 kcal/mol)

C=C1C(Cl)=CC1CC  0.0
C#C/C(Cl)=C\CCC  8.0
C=C=C(Cl)/C=C/CC  8.2
CCC1=C[C@]2(Cl)C[C@H]12  19.5
CCC1=CC(Cl)=C1C  29.7